[1,3] shift of a group, calculated barrier (gas phase, electronic energies; closed-shell steps only)

barrier in kJ/mol
CP(C)(=O)CCCCCl → C=P(C)(C)OCCCCl: 398 ± 3
COC1=C(CO)C1C → C=C1[C@H](C)[C@]1(O)OC: 258 ± 2
C=C=C(/N=N/C=O)[SiH](F)F → C=C=C=NN(C=O)[SiH](F)F: 105 ± 3
NC/N=C/S → C=NC(N)S: 264 ± 1
C=COC(C)CCCS → CC(CC=O)CCCS: 295 ± 9
C/C(=N\O)C1CCCC1 → CC1=CCCCCN1O: 366 ± 3
OC1COC=C(C=S)N1O → O[C@H]1CO[C@@H](O)C(C=S)=N1: 207 ± 3
C/C([SiH3])=C(\F)C1(O)CC1 → CC1([SiH3])CCC(O)=C1F: 223 ± 3
C=CCCCCN[N+](=O)[O-] → C=CCCCCO[N+](=N)[O-]: 300 ± 3
FCC/N=C/C(F)(F)F → C=NC(CF)C(F)(F)F: 318 ± 3